Calculated barriers for different R in [R]CC(=O)OC=C ([1,3] hydrogen shift) (gas phase, no zero-point energy; closed-shell steps only; lowest routes found; machine-learned potential)

R = ethyl: C=COC(=O)CCC → C=CO/C(O)=C\CC

barrier, kcal/mol
C=COC(=O)CC1CO1 → C=CO/C(O)=C\C1CO1: 76.1 ± 0.4
C=COC(=O)CC1CC1 → C=CO/C(O)=C\C1CC1: 76.3 ± 0.4
C=COC(=O)CCCl → C=CO/C(O)=C\CCl: 73.1 ± 0.6
C=COC(=O)CS → C=CO/C(O)=C\S: 73.0 ± 0.5
C=COC(=O)CN(C)C → C=CO/C(O)=C\N(C)C: 73.8 ± 0.6
C=COC(=O)CBr → C=CO/C(O)=C\Br: 71.4 ± 0.5
C=COC(=O)CC(F)(F)F → C=CO/C(O)=C\C(F)(F)F: 70.2 ± 0.7
C=COC(=O)CCOC → C=CO/C(O)=C\COC: 77.5 ± 0.4
C=COC(=O)CC#CC → C=CO/C(O)=C\C#CC: 71.7 ± 0.4
C=COC(=O)CC(C)C → C=CO/C(O)=C\C(C)C: 75.6 ± 0.4
C=COC(=O)CO → C=CO/C(O)=C\O: 78.2 ± 0.3
C=COC(=O)CN → C=CO/C(O)=C\N: 78.0 ± 0.5
C=COC(=O)CCCO → C=CO/C(O)=C\CCO: 80.1 ± 0.4
C=COC(=O)CCN → C=CO/C(O)=C\CN: 74.0 ± 0.6
C=COC(=O)CCC → C=CO/C(O)=C\CC: 75.1 ± 0.3
C#CCC(=O)OC=C → C#C/C=C(/O)OC=C: 70.6 ± 0.3
C=COC(=O)CCF → C=CO/C(O)=C\CF: 73.4 ± 0.6
C=COC(=O)COC → C=CO/C(O)=C\OC: 75.3 ± 0.3
C=COC(=O)CC#N → C=CO/C(O)=C\C#N: 68.1 ± 0.6
C=COC(=O)COC(F)(F)F → C=CO/C(O)=C\OC(F)(F)F: 73.7 ± 0.8
C=COC(C)=O → C=COC(=C)O: 74.9 ± 0.2
C=COC(=O)CCC#N → C=CO/C(O)=C\CC#N: 76.4 ± 0.6